Computed reactions, easiest found (gas phase, no zero-point energy; relative to the pair in contact; products in contact)

From CC(=O)OCN=C=O.[Br-]
- C=O.CC(=O)Br.N#C[O-]: barrier 42.0 ± 0.8 kcal/mol, reaction energy 35.0 ± 0.8 kcal/mol  (loss of formaldehyde)
From C=CCN=C=O.C=C[O-]
- C=C/C=N\[C-]=O.C=CO: barrier 12.2 ± 0.6 kcal/mol, reaction energy 10.6 ± 0.6 kcal/mol  (hydrogen transfer between molecules)
- C=CCOC=C.N#C[O-]: barrier 23.7 ± 0.6 kcal/mol, reaction energy -11.6 ± 0.6 kcal/mol  (substitution at carbon)
From CSCN=C=O.[Cl-]
- CSCCl.N#C[O-]: barrier 32.9 ± 0.5 kcal/mol, reaction energy 11.6 ± 0.5 kcal/mol  (substitution at carbon)
- CCl.O=C=NC[S-]: barrier 34.0 ± 0.5 kcal/mol, reaction energy 23.8 ± 0.5 kcal/mol  (substitution at carbon)
From O=C=NCc1ccncc1.[BH4-]
- [BH3-]O/C=N/Cc1ccncc1: barrier 19.0 ± 0.8 kcal/mol, reaction energy -24.4 ± 0.8 kcal/mol  (addition)
- B.Cc1ccncc1.N#C[O-]: barrier 66.0 ± 0.8 kcal/mol, reaction energy -1.1 ± 0.8 kcal/mol
- [BH2-]=NCc1ccncc1.[C-]#[O+].[H][H]: barrier 66.5 ± 2.1 kcal/mol, reaction energy 10.9 ± 0.8 kcal/mol  (loss of hydrogen)